Loss of acetaldehyde, calculated barrier and reaction energy (electronic energies, gas phase; products apart; closed-shell steps only; machine-learned potential, ±0.6 kcal/mol)

barrier, reaction energy in kcal/mol
COC(C)OC(C)=O | CC=O.COC(C)=O | 52 | +11
C/C(=N\C(C)O)C(C)C | CC(=N)C(C)C.CC=O | 41 | +12
CC(=O)OC(C)c1ccc(Cl)cc1 | CC(=O)c1ccc(Cl)cc1.CC=O | 72 | +24
CC(=O)OC(C)F | CC(=O)F.CC=O | 52 | +17
C[C@@H](O)[C@@H]1C/C1=C/Cl | CC=O.ClCC1=CC1 | 59 | +31
CC(=O)OC(CCF)C(C)=O | CC(=O)O/C=C/CF.CC=O | 86 | +33